Hydrogen shift: 12 computed examples (gas phase, electronic energies; closed-shell steps only; from a machine-learned potential, ±0.6 kcal/mol)

reaction energy, barrier in kcal/mol
C/N=C1/CC=NS1 | C/N=c1/cc[n-][sH+]1 | 39.0 | 57.7
COC1(OC)CCN1 | COC1(OC)[CH-]C[NH2+]1 | 62.9 | 83.8
COC1=NCN(C)CC1 | COC1=CC[NH+](C)C[N-]1 | 43.7 | 61.2
N/C(CO)=C1\CCNC1 | N/C(CO)=C1\[CH-]C[NH2+]C1 | 58.1 | 69.7
O=C1NCCN1 | O=C1N[CH-]C[NH2+]1 | 77.5 | 84.2
C=C1CC(C)(C)CN1 | C=C1[CH-]C(C)(C)C[NH2+]1 | 56.4 | 81.0
CC1=NC(C)=C(O)SC1 | CC1=NC(C)C(O)=[S+][CH-]1 | 29.2 | 46.7
CN1C(=N)CC=C1F | C[NH+]1C([NH-])=CC=C1F | 46.8 | 77.2
FC1=NCCN1 | FC1=N[CH-]C[NH2+]1 | 60.0 | 80.6
O=NOC[C@H]1C[SiH2]NO[C@@H]1S | O=NOCC1C[SiH2][NH2+]O[C-]1S | 64.4 | 64.7
CC1CCN(CO)C1=O | CC1=C([O-])[NH+](CO)CC1 | 36.6 | 85.2
FC1=NCCN1 | FC1=[NH+][CH-]CN1 | 54.1 | 78.0